Lowest calculated barriers found (electronic energies, gas phase; reactants and products apart; machine-learned potential)

# CC1=C(OCBr)CN1O
* C=C(OCBr)/C(C)=N/O, activation energy 21.4 ± 0.6 kcal/mol, energy change -25.8 ± 0.6 kcal/mol  (ring opening)
* CC1=NCC1(O)OCBr, activation energy 37.6 ± 0.6 kcal/mol, energy change -46.7 ± 0.6 kcal/mol  ([1,3] shift of a group)
* CC1=[N+]([O-])CC1OCBr, activation energy 62.0 ± 0.6 kcal/mol, energy change -13.7 ± 0.6 kcal/mol  ([1,4] hydrogen shift)
# CC1CN(C)C(=C=O)C1=O
* CC1CN(C)C2=C1OC2=O, activation energy 36.0 ± 0.7 kcal/mol, energy change 33.4 ± 0.7 kcal/mol  (ring closure (ring of 4))
* CC1C=[N+](C)C(C=O)=C1[O-], activation energy 64.8 ± 0.8 kcal/mol, energy change -3.3 ± 0.7 kcal/mol  ([1,4] hydrogen shift)
* CC(=C=O)CN(C)C=C=O, activation energy 78.5 ± 0.7 kcal/mol, energy change 29.6 ± 0.7 kcal/mol
* CC1=C(O)C(=C=O)N(C)C1, activation energy 79.7 ± 0.7 kcal/mol, energy change 16.7 ± 0.7 kcal/mol  ([1,3] hydrogen shift)
* C=CCN(C)C(=C=O)C=O, activation energy 89.2 ± 0.7 kcal/mol, energy change 24.7 ± 0.7 kcal/mol
# C=C(C)S(C)(=O)=O.C=COC
* C=C(CCCOC)S(C)(=O)=O, activation energy 34.1 ± 0.8 kcal/mol, energy change -18.6 ± 0.8 kcal/mol  (addition)
* COC1CCC(C)=S(C)(=O)O1, activation energy 38.6 ± 0.8 kcal/mol, energy change 13.1 ± 0.8 kcal/mol  ([4+2] cycloaddition)
* C=C(CC(C)OC)S(C)(=O)=O, activation energy 39.8 ± 0.8 kcal/mol, energy change -21.5 ± 0.8 kcal/mol  (addition)
* C=C(CC(C)=S(C)(=O)O)OC, activation energy 64.6 ± 0.8 kcal/mol, energy change 17.3 ± 0.8 kcal/mol  (addition)
# C=C/C=C/C1CO1.[SiH4]
* [SiH3]C/C=C\CC1CO1, activation energy 33.2 ± 0.6 kcal/mol, energy change -26.6 ± 0.6 kcal/mol  (addition)
* C/C=C\[C@@H]([SiH3])[C@H]1CO1, activation energy 33.5 ± 0.6 kcal/mol, energy change -25.8 ± 0.6 kcal/mol  (addition)
* [SiH3]CC/C=C/C1CO1, activation energy 50.8 ± 0.6 kcal/mol, energy change -25.7 ± 0.6 kcal/mol  (addition)
* C/C=C/[C@@H]([SiH3])[C@@H]1CO1, activation energy 52.6 ± 0.6 kcal/mol, energy change -26.4 ± 0.6 kcal/mol  (addition)
* C/C=C/[C@@H]([SiH3])[C@H]1CO1, activation energy 53.4 ± 0.7 kcal/mol, energy change -26.1 ± 0.6 kcal/mol  (addition)
* [SiH3]C/C=C/CC1CO1, activation energy 54.6 ± 0.6 kcal/mol, energy change -27.1 ± 0.6 kcal/mol  (addition)
* C=C[C@@H]([SiH3])C[C@H]1CO1, activation energy 60.2 ± 0.6 kcal/mol, energy change -24.0 ± 0.6 kcal/mol  (addition)
# C/C=C/CC(=O)O
* C=CCC.O=C=O, activation energy 45.6 ± 0.3 kcal/mol, energy change -3.2 ± 0.3 kcal/mol  (loss of carbon dioxide)
* CC1CCC(=O)O1, activation energy 70.5 ± 0.3 kcal/mol, energy change -9.6 ± 0.3 kcal/mol
* C/C=C/C=C(O)O, activation energy 71.0 ± 0.3 kcal/mol, energy change 21.1 ± 0.3 kcal/mol  ([1,3] hydrogen shift)
* C/C=C/C.O=C=O, activation energy 75.1 ± 0.3 kcal/mol, energy change -5.7 ± 0.3 kcal/mol  (loss of carbon dioxide)
* C/C=C/C=C=O.O, activation energy 75.8 ± 0.3 kcal/mol, energy change 34.0 ± 0.3 kcal/mol  (loss of water)
* C=CC1CC1(O)O, activation energy 78.1 ± 0.4 kcal/mol, energy change 37.0 ± 0.3 kcal/mol
* C[C@@H]1C=C[C@H](O)O1, activation energy 80.9 ± 0.3 kcal/mol, energy change 17.7 ± 0.3 kcal/mol
# COC(=O)/C=C(\C)C(F)F
* C=C(/C=C(\O)OC)C(F)F, activation energy 41.7 ± 0.7 kcal/mol, energy change 24.2 ± 0.7 kcal/mol  ([1,5] hydrogen shift)
* C=C(C=C=O)C(F)F.CO, activation energy 61.1 ± 0.7 kcal/mol, energy change 40.3 ± 0.7 kcal/mol  (loss of methanol)
* COC(O)=C=C(C)C(F)F, activation energy 77.1 ± 0.7 kcal/mol, energy change 40.8 ± 0.7 kcal/mol  ([1,3] hydrogen shift)
* CC(C=C=O)=C(F)F.CO, activation energy 94.3 ± 0.7 kcal/mol, energy change 43.9 ± 0.7 kcal/mol  (loss of methanol)